Computed reactions, easiest found (electronic energies, gas phase; relative to the pair in contact; products in contact; ±3 kJ/mol)

reaction, barrier, reaction energy (kJ/mol)
C[O-].O=[N+]([O-])c1ccco1>>CO.[O-][N+]([O-])=C1C=C=CO1,3,-11